Calculated relative energies of isomers, eV (gas phase, no zero-point energy; best shapes found; ±0.03 eV)

| isomer | energy |
|---|---|
| CC1=C(O)C(S)C=CC1 | 0.00 |
| CC1=C(O)C(S)CC=C1 | 0.01 |
| CC1=C(O)C(S)=CCC1 | 0.02 |
| C[C@]12C[C@H]1C[C@@H](S)C2=O | 0.07 |
| C[C@]12C[C@H]1CC(S)=C2O | 0.39 |
| CC1=C([O-])C(=[SH+])CC1C | 0.92 |